Computed reactions, easiest found (gas phase, electronic energies)

C=C[C@]1(OC)C[C@@H]1C
1. C=CC/C(=C\C)OC; activation energy 154 ± 1 kJ/mol, ΔE = -38 ± 1 kJ/mol
2. C/C=C/C(=C\C)OC; activation energy 246 ± 8 kJ/mol, ΔE = -59 ± 1 kJ/mol